Easiest reactions found, calculated (electronic energies, gas phase; products apart; closed-shell steps only; machine-learned potential)

From CC(C)(O)[C@H]1C[C@](C)(S)O1
- CC(=S)CC(O)C(C)(C)O: barrier 35 ± 1 kcal/mol   reaction energy -7 ± 1 kcal/mol
- C=C(C)S.CC(C)(O)C=O: barrier 50 ± 1 kcal/mol   reaction energy 12 ± 1 kcal/mol  (retro-[2+2] cycloaddition)
- C=CC(C)(C)O.CC(=O)S: barrier 58 ± 1 kcal/mol   reaction energy 5 ± 1 kcal/mol  (retro-[2+2] cycloaddition)
- C.CC(=O)[C@H]1C[C@](C)(S)O1: barrier 89 ± 1 kcal/mol   reaction energy 14 ± 1 kcal/mol  (loss of methane)


From FC=C=CC1CC1
- C=C/C=C\C=C\F: barrier 57 ± 2 kcal/mol   reaction energy -27 ± 1 kcal/mol
- C#CCF.C1=CC1: barrier 76 ± 1 kcal/mol   reaction energy 53 ± 1 kcal/mol
- C#CC=C1CC1.F: barrier 78 ± 1 kcal/mol   reaction energy 18 ± 1 kcal/mol  (loss of hydrogen fluoride)
- CC/C=C/C#CF: barrier 79 ± 1 kcal/mol   reaction energy 5 ± 1 kcal/mol